Calculated reactions, lowest barriers found (electronic energies, gas phase; products apart; ±1.7 kJ/mol)

reaction, barrier, reaction energy (kJ/mol)
C=C/C(O)=C(/CC)CC=O -> C=C(CC)/C(O)=C\CC=O | 149 | 6
C=C/C(O)=C(/CC)CC=O -> C/C=C(O)\C(=C\C=O)CC | 161 | -8
C=C/C(O)=C(/CC)CC=O -> CC[C@]1(CC=O)C(=O)[C@@H]1C | 226 | 57
C=C/C(O)=C(/CC)CC=O -> C=C[C@]1(O)OC=C[C@H]1CC | 271 | -12
C=C/C(O)=C(/CC)CC=O -> C.C=CC(=O)C(=C)CC=O | 279 | 44
C#CC1=C2OCC2(C)C1 -> C#CC(=C=O)CC(=C)C | 67 | -223
C#CC1=C2OCC2(C)C1 -> C#CC(=C)C1=C(C)CO1 | 98 | -147